Easiest reactions found, calculated (electronic energies, gas phase; products apart; closed-shell steps only; from a machine-learned potential)

CP(CO)CO
1. C=O.C=PC.O; activation energy 288 ± 2 kJ/mol; ΔE 130 ± 2 kJ/mol
2. C=P(C)(O)CO; activation energy 292 ± 2 kJ/mol; ΔE -25 ± 2 kJ/mol  ([1,2] shift of a group)
3. C.O=CPCO; activation energy 347 ± 2 kJ/mol; ΔE 69 ± 2 kJ/mol  (loss of methane)
4. CP(C=O)CO.[H][H]; activation energy 398 ± 2 kJ/mol; ΔE 107 ± 2 kJ/mol  (loss of hydrogen)


CS(=O)(=O)OCN
1. C=N.CS(=O)(=O)O; activation energy 62 ± 2 kJ/mol; ΔE 84 ± 2 kJ/mol
2. C=S(=O)(O)OCN; activation energy 288 ± 2 kJ/mol; ΔE 207 ± 2 kJ/mol  ([1,3] hydrogen shift)
3. CS1(=O)(O)OC1N; activation energy 295 ± 2 kJ/mol; ΔE 254 ± 6 kJ/mol
4. C[SH](=O)=O.NC=O; activation energy 350 ± 2 kJ/mol; ΔE 57 ± 2 kJ/mol


CC1(C)[C@@H](CO)OC[C@H]1O
1. CC1(C)C=COC1CO.O; activation energy 314 ± 2 kJ/mol; ΔE 38 ± 2 kJ/mol  (loss of water)
2. C=C1OCC(O)C1(C)C.O; activation energy 319 ± 2 kJ/mol; ΔE 27 ± 2 kJ/mol  (loss of water)
3. CC(C)C(CO)OCC=O; activation energy 364 ± 2 kJ/mol; ΔE 41 ± 2 kJ/mol
4. COC(CO)C(C)(C)C=O; activation energy 368 ± 2 kJ/mol; ΔE 49 ± 2 kJ/mol
5. CC(C)(CCO)C(O)C=O; activation energy 374 ± 9 kJ/mol; ΔE 2 ± 2 kJ/mol
6. C=C(O)C(C)(C)C(O)CO; activation energy 379 ± 2 kJ/mol; ΔE 17 ± 2 kJ/mol


C=C1CCCOC1
1. C=C(C)CCC=O; activation energy 251 ± 1 kJ/mol; ΔE -5 ± 1 kJ/mol
2. CC1=COCCC1; activation energy 336 ± 1 kJ/mol; ΔE -25 ± 1 kJ/mol  ([1,3] hydrogen shift)
3. C=CCC(=C)CO; activation energy 341 ± 1 kJ/mol; ΔE 52 ± 1 kJ/mol